Lowest calculated barriers found (electronic energies, gas phase; relative to separate molecules; products apart, ions in contact; closed-shell steps only)

**CON1C=CC1.O=C(F)C1NO1**
→ CON1C=C[C@H]1O[C@@H](F)[C@H]1NO1: Ea = 216 ± 4 kJ/mol, ΔE -16 ± 4 kJ/mol  (addition)

**C=C1[C@H](CC)[C@H](P)C[Si@@H]1C**
→ CC/C=C(\C)[SiH](C)CC=P: Ea = 190 ± 3 kJ/mol, ΔE 43 ± 3 kJ/mol
→ CC[C@@H]1[C@H]2C[Si@H](C)[C@]1(C)P2: Ea = 295 ± 3 kJ/mol, ΔE -16 ± 3 kJ/mol
→ C.C=C1[SiH]=C[C@@H](P)[C@H]1CC: Ea = 405 ± 3 kJ/mol, ΔE 214 ± 3 kJ/mol  (loss of methane)

**CC1=NCC=C(N)C1=O**
→ CC1=C([O-])C(=[NH2+])CC=N1: Ea = 171 ± 3 kJ/mol, ΔE 88 ± 3 kJ/mol  ([1,2] hydrogen shift)
→ CC1=NC[C@H]2C(=N)[C@@]12O: Ea = 200 ± 3 kJ/mol, ΔE 173 ± 3 kJ/mol
→ C=C1NCC=C(N)C1=O: Ea = 294 ± 3 kJ/mol, ΔE 39 ± 3 kJ/mol  ([1,3] hydrogen shift)
→ CC1=NCCC(=N)C1=O: Ea = 321 ± 3 kJ/mol, ΔE 34 ± 3 kJ/mol  ([1,3] hydrogen shift)
→ Cc1nccc(N)c1O: Ea = 368 ± 3 kJ/mol, ΔE -70 ± 3 kJ/mol  ([1,5] hydrogen shift)

**CNC1CC1=N**
→ C=C([NH-])/C=[NH+]/C: Ea = 59 ± 2 kJ/mol, ΔE 0 ± 9 kJ/mol  (ring opening)
→ CNCCC#N: Ea = 320 ± 2 kJ/mol, ΔE -168 ± 2 kJ/mol

**C/C=C(\OC)C(Br)NC(C)C**
→ C/C=C(/C=[NH+]/C(C)C)OC.[Br-]: Ea = 67 ± 3 kJ/mol, ΔE 16 ± 4 kJ/mol  (dissociation)
→ CC(C)=N.CC/C(=C/Br)OC: Ea = 243 ± 3 kJ/mol, ΔE 80 ± 3 kJ/mol
→ C/C=C(\O)C(Br)N(C)C(C)C: Ea = 298 ± 3 kJ/mol, ΔE -27 ± 3 kJ/mol
→ C.C/C=C(\OC)C(Br)/N=C/C: Ea = 400 ± 9 kJ/mol, ΔE 82 ± 3 kJ/mol  (loss of methane)

**O=C=C1CN2NC=C12**
→ N=CC1=NCC1=C=O: Ea = 57 ± 2 kJ/mol, ΔE -265 ± 2 kJ/mol  (ring opening)
→ C#CC(=C=O)CN=N: Ea = 216 ± 9 kJ/mol, ΔE -131 ± 2 kJ/mol

**C=C/C(CC)=N\CO**
→ C/C=C(CC)\N=C\O: Ea = 145 ± 3 kJ/mol, ΔE -53 ± 2 kJ/mol  ([1,5] hydrogen shift)
→ C=CC(=N)CC.C=O: Ea = 177 ± 2 kJ/mol, ΔE 63 ± 2 kJ/mol  (loss of formaldehyde)
→ C=N/C(=C\CO)CC: Ea = 195 ± 3 kJ/mol, ΔE 17 ± 2 kJ/mol  ([1,5] shift of a group)
→ CCC1=NCOC1C: Ea = 225 ± 2 kJ/mol, ΔE -72 ± 2 kJ/mol
→ C=C/C(=C\C)NCO: Ea = 274 ± 2 kJ/mol, ΔE 7 ± 2 kJ/mol  ([1,3] hydrogen shift)
→ C=C=C(CC)N=C.O: Ea = 290 ± 2 kJ/mol, ΔE 122 ± 2 kJ/mol  (loss of water)

**CCC(C)(N=N)/C(C)=C(\O)Br**
→ CC/C(C)=C(\C)C(O)Br.N#N: Ea = 77 ± 3 kJ/mol, ΔE -224 ± 3 kJ/mol  (loss of nitrogen)
→ Br.CCC(C)(N=N)C(C)=C=O: Ea = 187 ± 3 kJ/mol, ΔE 42 ± 3 kJ/mol  (loss of hydrogen bromide)